Loss of methane: 6 computed examples (gas phase, no zero-point energy; products apart; closed-shell steps only; from a machine-learned potential)

(barrier, reaction energy; kcal/mol)
C=CPC(C)(C)N | C.C=CPC(C)=N | 84.1 ± 2.1 | 15.2 ± 0.5
CO[C@@](C)(N)N(C)[C@@H](C)N | C.COC(C)(N)N(C)C=N | 89.0 ± 0.7 | 4.2 ± 0.7
COC(C)(F)/C(C)=N\O | C.CO/C(F)=C(/C)N=O | 77.5 ± 0.7 | 36.8 ± 0.6
C=C(CC)C(C)N[SiH](C)C | C.C=C(CC)C(C)/N=[SiH]/C | 81.6 ± 0.7 | 49.0 ± 0.7
C[C@@]1(O)C[C@H](Cl)CO1 | C.O=C1CC(Cl)CO1 | 84.9 ± 0.6 | 0.4 ± 0.6
CC1=CC(C)SCN1 | C.CC1=NCSC=C1 | 83.3 ± 0.6 | 13.1 ± 0.6